Computed reactions, easiest found (gas phase, electronic energies; reactants and products apart; from a machine-learned potential)

reaction, barrier, reaction energy (kcal/mol)
C=C(CC(F)F)C1CO1 >> C=C(CC=O)CC(F)F  52.1 ± 2.1  -21.6 ± 0.6
C=C(CC(F)F)C1CO1 >> C=C(CC(F)F)C(C)=O  63.3 ± 2.1  -30.9 ± 0.6
C=C(CC(F)F)C1CO1 >> C/C(=C\C=O)CC(F)F  65.0 ± 2.1  -24.9 ± 0.6
C=C(CC(F)F)C1CO1 >> C=C(/C=C\F)C1CO1.F  68.8 ± 0.6  19.2 ± 0.6
C=C(CC(F)F)C1CO1 >> C=C(/C=C/F)C1CO1.F  69.0 ± 0.6  19.3 ± 0.6
C=C(CC(F)F)C1CO1 >> C=C1CC(F)(F)C1CO  83.5 ± 2.1  -8.7 ± 0.6
C=C(N)C(=C)Cl.S=CC1CNO1 >> NC1=C(Cl)CS[C@@H]([C@@H]2CNO2)C1  -1.1 ± 0.9  -48.0 ± 0.8